Reactions found by calculation (gas phase, electronic energies; reactants and products apart; closed-shell steps only; from a machine-learned potential, ±0.7 kcal/mol)

CCCC[C@H](CN)[C@@H:1]([CH3:2])[OH:3] → CCCCC(CN)[CH:1]=[CH2:2].[OH2:3] (loss of water): broken C1–O3, C2–H4; formed O3–H4; barrier 70.0 kcal/mol, ΔE = 13.6 kcal/mol

CCCC[C@H](CN)[C@@H:1]([CH3:2])[OH:3] → CCCCC(CN)[CH:1]=[O:3].[CH4:2] (loss of methane): broken C1–C2, O3–H4; formed C2–H4; barrier 88.5 kcal/mol, ΔE = 10.5 kcal/mol

CCCC[C@H:1](CN)[C@@H:2](C)[OH:3] → CCCC[CH2:1]CN.C[CH:2]=[O:3] (loss of acetaldehyde): broken C1–C2, O3–H4; formed C1–H4; barrier 89.6 kcal/mol, ΔE = 13.2 kcal/mol

CCCC[C@@H:1]([C@@H](C)O)[CH2:2][NH2:3] → CCCC[CH2:1]C(C)O.[CH2:2]=[NH:3] (fragmentation): broken C1–C2, N3–H4; formed C1–H4; barrier 108.6 kcal/mol, ΔE = 21.0 kcal/mol

---

C=C=C(O)O[NH2:3].NSC([N+]#[C-:1])=[O:2] → C=C=C(O)O[NH:3][C:1]/N=C(/SN)[OH:2] (addition): broken N3–H4; formed C1–N3, O2–H4; barrier 29.0 kcal/mol, ΔE = -1.0 kcal/mol

---

C(C1=[N:4]OO1)=[O:3].C1NO[C:2]1=[CH2:1] → C1=C2OO[N:4]2[CH2:1][C:2]2(CNO2)[O:3]1 ([4+2] cycloaddition): formed C1–N4, C2–O3; barrier 34.3 kcal/mol, ΔE = -1.7 kcal/mol

N1OC(=[CH2:1])[CH2:2]1.O=C[C:3]1=[N:4]OO1 → O=C[C:3]1([CH2:1]C2=[CH:2]NO2)OO[NH:4]1 (addition): broken C2–H5; formed C1–C3, H5–N4; barrier 36.8 kcal/mol, ΔE = -4.0 kcal/mol

---

CC(C)(O)C[SH:1].SC1C(=[CH2:2])C=[CH:3]1 → CC(C)(O)C[S:1][C@H:3]1C=C([CH3:2])[C@H]1S (addition): broken S1–H4; formed S1–C3, H4–C2; barrier 45.9 kcal/mol, ΔE = -26.3 kcal/mol

CC(C)(O)C[SH:1].SC1C=C[C:3]1=[CH2:2] → CC(C)(O)C[S:1][CH2:2][C@H:3]1C=C[C@@H]1S (addition): broken S1–H4; formed S1–C2, H4–C3; barrier 57.8 kcal/mol, ΔE = -21.0 kcal/mol

---

CCO[C@](C)(C#N)[C@H:1]1N=[C:2]1[NH2:3] → CCOC(C)(C#N)[CH2:1]N=[C:2]=[NH:3] (rearrangement): broken C1–C2, N3–H4; formed C1–H4; barrier 75.3 kcal/mol, ΔE = -17.0 kcal/mol

---

CON(C)[CH:2](C=[CH2:1])[Br:3] → CON(C)/[CH:2]=C/[CH2:1][Br:3] ([1,3] shift of a group): broken C2–Br3; formed C1–Br3; barrier 24.6 kcal/mol, ΔE = -0.6 kcal/mol

CO[N:3]([CH:2](Br)C=[CH2:1])[CH3:4] → Br/[CH:2]=C/[CH3:1].CO[N:3]=[CH2:4] (fragmentation): broken C2–N3, C4–H5; formed C1–H5; barrier 55.5 kcal/mol, ΔE = 12.6 kcal/mol

C=C[CH:1](Br)[N:2](C)[O:3]C → C=C/[C:1](Br)=[N:2]/C.C[OH:3] (loss of methanol): broken C1–H4, N2–O3; formed O3–H4; barrier 62.6 kcal/mol, ΔE = -23.2 kcal/mol

C=CC(Br)[N:1]([CH3:2])[O:3]C → C=CC(Br)[N:1]=[CH2:2].C[OH:3] (loss of methanol): broken N1–O3, C2–H4; formed O3–H4; barrier 63.1 kcal/mol, ΔE = -14.5 kcal/mol